Loss of methylamine, calculated (gas phase, no zero-point energy; products apart; closed-shell steps only; from a machine-learned potential)

reaction energy, barrier in kJ/mol
- CNN(C)C(C)(Cl)ON → CN.CNN(C)C(=O)Cl: -144 ± 3, 313 ± 9
- CNO[C@H](C(=O)SC)[C@@H](C)Cl → CN.CSC(=O)C(=O)C(C)Cl: -100 ± 3, 208 ± 3
- C/N=C(\C)C(C)(O)NC → C/N=C(\C)C(C)=O.CN: 52 ± 3, 172 ± 3
- CNN(C)C(C)(Cl)ON → C=NC(C)(Cl)ON.CN: 4 ± 3, 316 ± 3
- CNC(=N)C=O → CN.N#CC=O: 109 ± 2, 269 ± 2
- CN[C@H](O)[C@@](O)(C#CN)OC → CN.COC(O)(C#CN)C=O: 79 ± 3, 178 ± 3
- NCC(S)c1ccccc1 → CN.S=Cc1ccccc1: 86 ± 3, 311 ± 3
- CNC1(O)CCC=NO1 → CN.O=C1CCC=NO1: 33 ± 3, 159 ± 3
- CCC(O)(NC)C(=N)S → CCC(=O)C(=N)S.CN: 70 ± 3, 158 ± 3